[R]C(=O)C1CC1: calculated barriers against R (gas phase, electronic energies; closed-shell steps only; lowest routes found)

R = allyl: C=CCC(=O)C1CC1 → C=CCC(=O)C(=C)C

barrier, reaction energy (kJ/mol)
- phenoxy  318 ± 9  -26 ± 2
- 4-(trifluoromethyl)phenyl  320 ± 9  -24 ± 4
- allyl  321 ± 9  -27 ± 1
- trifluoromethoxy  321 ± 9  -26 ± 3
- benzyl  331 ± 9  -23 ± 2